Isomers by computed energy, kcal/mol (gas phase, electronic energies; best shapes found; from a machine-learned potential, ±0.7 kcal/mol)

| isomer | energy |
|---|---|
| C[C@@H]1[C@@H](C)[C@](C)(Cl)CC[C@@H]1N | 0.0 |
| C[C@H]1[C@@H](N)[C@H](C)[C@@](C)(Cl)[C@@H]1C | 3.8 |
| C[C@@H]1[C@@H](C)CNCC[C@@]1(C)Cl | 14.8 |
| C=C[C@@](C)(Cl)[C@H](C)[C@@H](C)CN | 28.4 |

| isomer | energy |
|---|---|
| CC1=NOC(C)(C)OC1P | 0.0 |
| CC1(C)ON[C@@]2(C)P[C@H]2O1 | 13.1 |
| C=C(C=P)NOC(C)(C)O | 13.2 |
| C=C1NOC(C)(C)OC1P | 15.4 |
| C=C(C)OC(P)C(=C)NO | 30.1 |